Isomers, calculated energies in kJ/mol (electronic energies, gas phase; best shapes found; from a machine-learned potential, ±2 kJ/mol)

C=CC(N)(CC)CCl < CC/C(=C\CN)CCl < CC[C@@]1(CCl)N[C@H]1C < C=CC([NH3+])([CH-]Cl)CC < C=[C-]C([NH3+])(CC)CCl
0, 8, 32, 264, 288

N=C=C=CB(N)C(=O)Br < N=C=C=CB(O)C(=N)Br < N#C/C=C/B1NC1(O)Br < N=C=C=C[B-]1(Br)NC1=[OH+] < N=C=C=CB1NC1(O)Br
0, 23, 44, 117, 209

C[C@]12C[SiH2][C@H](O1)O[C@@]2(S)Cl < C[C@]1(C(=S)Cl)C[SiH2][C@@H](O)O1 < CC1=C[SiH2][C@H](O)O[C@@]1(S)Cl < C[C@]1([C@](O)(S)Cl)C[SiH]=CO1
0, 11, 26, 128

C=C=C/C(C)=N\OC < C#C/C=C(\C)NOC < C=C=CC(=C)NOC
0, 55, 64

CC1=C(C#CCl)C(C)(O)CO1 < C=C1OCC(C)(O)C1=C=CCl < CC(=O)COC(C)=C=C=CCl < C[C@@H]1OC[C@@]2(O)C[C@@]12C#CCl < C[C@@H]1OC[C@@]2(C)O[C@@]12C#CCl < C[C@@H]1OC[C@@]2(C)OC(Cl)=C=C12
0, 8, 62, 79, 86, 135

CC(/C=C/CC=S)CCN < CCC(/C=C/CC=S)CN < C[C@@H]1[C@H](CN)[C@H]1CCC=S < C[C@@H]1[C-](C[NH3+])[C@H]1CCC=S
0, 3, 21, 317

CC1(Cl)CCC1=O < C[C@@H]1C(=O)C[C@@H]1Cl < C=C(Cl)CCC=O < C[C@@]1(Cl)C[C@@H]1C=O < CC1(Cl)CC=C1O
0, 3, 12, 35, 53

C/C=C(C)\C=C\SC < C=C(SC)/C(C)=C\C < C=C[C@@]1(C)C[C@@H]1SC
0, 5, 48

Cc1cn[nH]c1 < CC1C=NN=C1 < CC1=CN=NC1
0, 100, 105

COC(N)(C=O)CS < CO[C@@]1(N)CS[C@H]1O < CO[C@@]1(CS)N[C@@H]1O
0, 8, 81